Isomers, calculated energies in kcal/mol (electronic energies, gas phase; best shapes found)

| isomer | energy |
|---|---|
| NC(N)CC=O | 0.0 |
| NC(N)/C=C\O | 4.0 ± 0.4 |
| NC(N)/C=C/O | 8.4 ± 0.4 |
| N[C@H]1C[C@H](O)N1 | 12.7 ± 0.4 |
| N[C@H]1C[C@@H](O)N1 | 12.9 ± 0.4 |

| isomer | energy |
|---|---|
| CBOC(Cl)CO | 0.0 |
| BOC(C)(Cl)CO | 9.2 ± 0.5 |
| C[BH2-]/[O+]=C(/Cl)CO | 43.9 ± 0.5 |
| C[BH2-][OH+]C1(Cl)CO1 | 70.0 ± 0.5 |

| isomer | energy |
|---|---|
| CC1(F)CCCC1(F)F | 0.0 |
| C[C@H]1[C@@H](F)CCC1(F)F | 1.1 ± 0.6 |
| C[C@]1(F)CC[C@@H](F)[C@H]1F | 12.7 ± 0.6 |

| isomer | energy |
|---|---|
| CC1(C)COCC1=O | 0.0 |
| CC1(C)COC=C1O | 13.5 ± 0.3 |
| CC1(C)CC1(O)C=O | 14.7 ± 0.3 |
| CC(C)COC=C=O | 32.7 ± 0.3 |
| CC1(C)CO[C]C1O | 51.8 ± 0.3 |

| isomer | energy |
|---|---|
| CC1=CCC(C)(O)O1 | 0.0 |
| C=C1CCC(C)(O)O1 | 1.0 ± 0.3 |
| C=C=CCC(C)(O)O | 26.3 ± 0.3 |

| isomer | energy |
|---|---|
| C=NC(=N)C(C=O)C(C)=O | 0.0 |
| C=NC(C=N)(C=O)C(C)=O | 10.1 ± 0.7 |
| C=NC1NOC=C1C(C)=O | 33.9 ± 0.7 |
| C/C(O)=C1/[C@H]2C=N[C@@H]1NO2 | 46.8 ± 0.7 |
| CC1=C=CON/C=N/CO1 | 81.9 ± 0.7 |